Computed barriers and reaction energies (gas phase, electronic energies; relative to separate molecules)

C=CC=[C:2]=[CH:3]C.Cl[CH:1]1CONS1 → C=C/C=[CH:2]/[C@H:3](C)[C@:1]1(Cl)CONS1 (addition): broken C1-H4; formed C1-C3, H4-C2; barrier 39.5 ± 2.2 kcal/mol, ΔE = -37.9 ± 0.8 kcal/mol

CC=C=C[CH:3]=[CH2:2].Cl[CH:1]1CONS1 → CC=C=C[C@H:3]([C@:1]1(Cl)CONS1)[CH3:2] (addition): broken C1-H4; formed C1-C3, H4-C2; barrier 49.7 ± 2.2 kcal/mol, ΔE = -25.0 ± 0.8 kcal/mol

CC=[C:3]=CC=[CH2:2].ClC1SNO[CH2:1]1 → C/C=[C:3](\C=C/[CH3:2])[C@H:1]1ONS[C@H]1Cl (addition): broken C1-H4; formed C1-C3, H4-C2; barrier 53.6 ± 0.8 kcal/mol, ΔE = -37.3 ± 0.8 kcal/mol